Computed reactions and barriers (gas phase, electronic energies; reactants and products apart; closed-shell steps only)

reactant: C[C:1](N)([OH:2])[C:3](=O)[F:4]
product: C[C:1](N)=[O:2].[FH:4].[O+]#[C-:3]
bonds: broken C1–C3, O2–H5, C3–F4; formed F4–H5
reaction energy: 3.4 ± 0.5 kcal/mol
barrier: 35.9 ± 0.5 kcal/mol

reactant: C[C:1](C(=O)F)([NH2:2])[OH:3]
product: C[C:1](C(=O)F)=[O:3].[NH3:2]
bonds: broken C1–N2, O3–H4; formed N2–H4
reaction energy: 13.1 ± 0.5 kcal/mol
barrier: 39.7 ± 0.5 kcal/mol

reactant: CC(N)([OH:1])[C:2](F)=[O:3]
product: C[C@@]1(N)[O:1][C@:2]1(F)[OH:3]
bonds: broken O1–H4; formed O1–C2, O3–H4
reaction energy: 21.2 ± 0.5 kcal/mol
barrier: 58.3 ± 0.5 kcal/mol

reactant: C[C:1](C(=O)F)([NH2:2])[OH:3]
product: C[C:1](C(=O)F)=[NH:2].[OH2:3]
bonds: broken C1–O3, N2–H4; formed O3–H4
reaction energy: 12.5 ± 0.5 kcal/mol
barrier: 59.1 ± 0.5 kcal/mol

---

reactant: CC1=[CH:1][P:2]1[CH2:3][CH2:4]P
product: CC1=[P:2][CH2:1]1.P[CH:4]=[CH2:3]
bonds: broken P2–C3, C4–H5; formed C1–H5
reaction energy: 22.2 ± 0.5 kcal/mol
barrier: 39.2 ± 0.5 kcal/mol

reactant: C[C:1]1=C[P:2]1[CH2:3][CH2:4]P
product: C[CH:1]1C=[P:2]1.P[CH:4]=[CH2:3]
bonds: broken P2–C3, C4–H5; formed C1–H5
reaction energy: 26.2 ± 0.5 kcal/mol
barrier: 41.7 ± 0.5 kcal/mol

reactant: C[C:1]1=[CH:2][P:3]1CCP
product: C[C:1]#[C:2][PH:3]CCP
bonds: broken C1–P3, C2–H4; formed P3–H4
reaction energy: -3.5 ± 0.5 kcal/mol
barrier: 55.4 ± 2.1 kcal/mol

reactant: PCC[P:3]1C=[C:2]1[CH3:1]
product: PCC[PH:3]C=[C:2]=[CH2:1]
bonds: broken C1–H4, C2–P3; formed P3–H4
reaction energy: 2.4 ± 0.5 kcal/mol
barrier: 60.1 ± 2.1 kcal/mol

reactant: CC1=CP1[CH2:1][CH2:2][PH2:3]
product: CC1=CP1[CH:1]=[CH2:2].[PH3:3]
bonds: broken C1–H4, C2–P3; formed P3–H4
reaction energy: 23.9 ± 0.5 kcal/mol
barrier: 69.9 ± 0.6 kcal/mol

---

reactant: C=[C:2](N=[CH2:1])[C:3]1(N=[CH2:4])CO1
product: C=[C:2]=N[CH2:1][CH2:4]/N=[C:3]1/CO1
bonds: broken C2–C3; formed C1–C4
reaction energy: 7.8 ± 0.6 kcal/mol
barrier: 41.0 ± 0.7 kcal/mol

reactant: C=NC(=C)[C:1]1(N=[CH2:2])[CH2:3][O:4]1
product: C=NC(=C)/[C:1](=N/[CH3:2])[CH:3]=[O:4]
bonds: broken C1–O4, C3–H5; formed C2–H5
reaction energy: -17.0 ± 0.6 kcal/mol
barrier: 46.4 ± 0.7 kcal/mol

reactant: C1OC1(N=[CH2:3])C(N=[CH2:1])=[CH2:2]
product: C1OC12N=[CH:3][CH2:1]N=C2[CH3:2]
bonds: broken C3–H4; formed C1–C3, C2–H4
reaction energy: -30.1 ± 0.6 kcal/mol
barrier: 53.3 ± 2.1 kcal/mol

reactant: C=NC(=[CH2:1])[C:2]1([N:3]=[CH2:4])CO1
product: C=N/C([CH3:1])=[C:2]1\CO1.[N:3]#[CH:4]
bonds: broken C2–N3, C4–H5; formed C1–H5
reaction energy: 13.8 ± 0.6 kcal/mol
barrier: 54.5 ± 0.6 kcal/mol

reactant: C=N[C:3]1([C:2](=C)N=[CH2:1])[CH2:4][O:5]1
product: C=N[C:3]([CH2:4][CH2:1]N=[C:2]=C)=[O:5]
bonds: broken C2–C3, C4–O5; formed C1–C4
reaction energy: -25.0 ± 0.6 kcal/mol
barrier: 65.4 ± 0.7 kcal/mol

---

reactant: ClC1=N[C:3]CC1.FC1ON[CH:2]=[CH:1]1
product: F[C@@H]1ON[C@@H:2]2[C@H:1]1[C@@:3]21CCC(Cl)=N1
bonds: formed C1–C3, C2–C3
reaction energy: -78.0 ± 2.2 kcal/mol
barrier: -4.3 ± 2.2 kcal/mol

reactant: ClC1=N[C:2]CC1.F[CH:1]1C=CNO1
product: F[C@@:1]1([C@@H:2]2CCC(Cl)=N2)C=CNO1
bonds: broken C1–H3; formed C1–C2, H3–C2
reaction energy: -92.3 ± 2.2 kcal/mol
barrier: 3.0 ± 2.2 kcal/mol

---

reactant: C[C:1](=C=N[NH2:3])[Cl:2]
product: C[C:1]#CN=[NH:3].[ClH:2]
bonds: broken C1–Cl2, N3–H4; formed Cl2–H4
reaction energy: 29.6 ± 0.4 kcal/mol
barrier: 40.9 ± 0.4 kcal/mol

reactant: CC(Cl)=[C:1]=N[NH2:2]
product: C/C(Cl)=[CH:1]/N=[NH:2]
bonds: broken N2–H3; formed C1–H3
reaction energy: -11.9 ± 0.4 kcal/mol
barrier: 52.1 ± 0.4 kcal/mol

reactant: CC(Cl)=[C:1]=N[NH2:2]
product: C/C(Cl)=[CH:1]\N=[NH:2]
bonds: broken N2–H3; formed C1–H3
reaction energy: -13.3 ± 0.4 kcal/mol
barrier: 52.4 ± 0.4 kcal/mol

---

reactant: C[C:3](C([CH2:1]c1ccccc1)=[O:2])=[O:4]
product: C[C:3]1([OH:4])/C(=[CH:1]\c2ccccc2)[O:2]1
bonds: broken C1–H5; formed O2–C3, O4–H5
reaction energy: 31.6 ± 0.5 kcal/mol
barrier: 58.9 ± 0.5 kcal/mol

reactant: C[C:1](C(=O)Cc1c[cH:3]cc[cH:4]1)=[O:2]
product: C[C@:1]12C(=O)CC3=C[C@H:3](C=C[C@H:4]31)[O:2]2
bonds: formed C1–C4, O2–C3
reaction energy: 50.3 ± 0.6 kcal/mol
barrier: 60.5 ± 0.5 kcal/mol

reactant: C[C:1](C(=O)Cc1c[cH:4]cc[cH:3]1)=[O:2]
product: C[C@@:1]12C(=O)CC3=C[C@@H:4]1C=C[C@H:3]3[O:2]2
bonds: formed C1–C4, O2–C3
reaction energy: 74.2 ± 0.5 kcal/mol
barrier: 83.0 ± 0.5 kcal/mol

reactant: CC(=O)C(=O)[CH2:1]c1cccc[cH:2]1
product: CC(=O)C(=O)/[CH:1]=C1/C=CC=C[CH2:2]1
bonds: broken C1–H3; formed C2–H3
reaction energy: 25.3 ± 0.5 kcal/mol
barrier: 88.6 ± 0.5 kcal/mol

---

reactant: N#C[C:1]1=C2SCC1[N:3](Cl)[O:2]2
product: N#C[C@@:1]12C(=[O:2])SC[C@@H]1[N:3]2Cl
bonds: broken O2–N3; formed C1–N3
reaction energy: -94.9 ± 2.1 kcal/mol
barrier: 4.2 ± 2.1 kcal/mol

reactant: N#C[C:1]1=C2O[N:2]([Cl:3])C1CS2
product: N#C[C@@:1]1([Cl:3])C2=[S+]C[C@@H]1[N-:2]O2
bonds: broken N2–Cl3; formed C1–Cl3
reaction energy: -24.1 ± 2.1 kcal/mol
barrier: 13.6 ± 2.1 kcal/mol

---

reactant: CCC[C:3](C([CH2:1]C#N)=[O:2])=[O:4]
product: CCC[C:3]1([OH:4])/C(=[CH:1]\C#N)[O:2]1
bonds: broken C1–H5; formed O2–C3, O4–H5
reaction energy: 29.8 ± 0.7 kcal/mol
barrier: 45.9 ± 0.7 kcal/mol

reactant: N#CCC(=O)C(=[O:1])[CH2:2][CH2:3][CH3:4]
product: N#CCC(=O)C([OH:1])=[CH2:2].[CH2:3]=[CH2:4]
bonds: broken C2–C3, C4–H5; formed O1–H5
reaction energy: 30.7 ± 0.7 kcal/mol
barrier: 59.4 ± 0.7 kcal/mol

reactant: CCCC(=O)C([CH2:1]C#N)=[O:2]
product: CCCC(=O)/C(=[CH:1]/C#N)[OH:2]
bonds: broken C1–H3; formed O2–H3
reaction energy: -0.6 ± 0.7 kcal/mol
barrier: 68.6 ± 0.7 kcal/mol

reactant: CC[CH2:2]C(C(=O)C[C:3]#[N:4])=[O:1]
product: CC/[CH:2]=C1/C(=O)C[C:3](=[NH:4])[O:1]1
bonds: broken C2–H5; formed O1–C3, N4–H5
reaction energy: 1.3 ± 0.7 kcal/mol
barrier: 75.8 ± 0.7 kcal/mol